Loss of water, calculated (gas phase, no zero-point energy; closed-shell steps only; ±0.6 kcal/mol)

barrier in kcal/mol
N#CC(O)(Br)CCCO → C=CCC(O)(Br)C#N.O: 71.1
CC(O)(C#N)CCO → C=C(C#N)CCO.O: 72.0
CC(=O)CC(=O)/C=C\CO → C=C=CC(=O)CC(C)=O.O: 72.2
N#CC(O)(CCCl)C(N)=O → N#C/C(=C\CCl)C(N)=O.O: 74.4
CSC(C)(O)C#N → C=C(C#N)SC.O: 75.6
N#CC(O)CCCO → N#CC1CCCO1.O: 76.1